Lowest calculated barriers found (gas phase, electronic energies; products apart; closed-shell steps only)

CCO/C=C(C)/C=C/CN
→ CCO/C=C(C)/C=[C-]/C[NH3+]: Ea = 72.0 ± 0.7 kcal/mol, energy change 70.9 ± 0.7 kcal/mol  ([1,3] hydrogen shift)
→ CCO/C=C(\C)CC1CN1: Ea = 81.5 ± 0.7 kcal/mol, energy change 14.9 ± 0.7 kcal/mol

CCC(Br)C=C(C)C
→ Br.C=C(C)/C=C/CC: Ea = 35.1 ± 0.6 kcal/mol, energy change 19.3 ± 0.6 kcal/mol  (loss of hydrogen bromide)
→ C=C.CC(C)/C=C/Br: Ea = 65.4 ± 0.6 kcal/mol, energy change 32.0 ± 0.6 kcal/mol  (loss of ethylene)

CC(Cl)C(=C=O)CCN
→ C/C=C(/CCN)C(=O)Cl: Ea = 34.3 ± 0.6 kcal/mol, energy change -8.9 ± 0.6 kcal/mol  ([1,3] shift of a group)
→ C[C@H](Cl)[C@H]1CCNC1=O: Ea = 45.5 ± 0.6 kcal/mol, energy change -37.1 ± 0.6 kcal/mol
→ C=CCl.NCCC#CO: Ea = 74.9 ± 0.6 kcal/mol, energy change 57.7 ± 0.6 kcal/mol
→ C=N.CC(=C=O)C(C)Cl: Ea = 103.6 ± 0.6 kcal/mol, energy change 21.9 ± 0.6 kcal/mol

FC[C@H]1[C@H]2CN12
→ C=N/C=C/CF: Ea = 37.5 ± 0.4 kcal/mol, energy change -25.2 ± 0.4 kcal/mol
→ C=C/N=C\CF: Ea = 38.5 ± 0.4 kcal/mol, energy change -23.7 ± 0.4 kcal/mol
→ F/C=C\C1CN1: Ea = 79.8 ± 0.4 kcal/mol, energy change -14.6 ± 0.4 kcal/mol
→ C=CN1CC1F: Ea = 86.2 ± 0.6 kcal/mol, energy change -12.8 ± 0.4 kcal/mol

C=CC/C(C#N)=N/O
→ C=CCC(=C=N)N=O: Ea = 44.8 ± 0.6 kcal/mol, energy change 33.9 ± 0.6 kcal/mol  ([1,5] hydrogen shift)
→ C=CC/C(C#N)=[NH+]/[O-]: Ea = 58.6 ± 0.6 kcal/mol, energy change 10.9 ± 0.6 kcal/mol  ([1,2] hydrogen shift)
→ C=CCN=C=C=NO: Ea = 64.1 ± 0.6 kcal/mol, energy change 51.3 ± 0.6 kcal/mol  ([3,3] sigmatropic shift)
→ C[C@H]1C[C@@]1(C#N)N=O: Ea = 64.7 ± 0.6 kcal/mol, energy change 17.6 ± 0.6 kcal/mol
→ C[C@H]1C[C@]1(C#N)N=O: Ea = 68.1 ± 0.6 kcal/mol, energy change 16.1 ± 0.6 kcal/mol

CCOCN(N)CON
→ CCOCN(N)C=O.N: Ea = 61.1 ± 2.1 kcal/mol, energy change -49.8 ± 0.6 kcal/mol  (loss of ammonia)
→ CCO/C=N/CON.N: Ea = 71.1 ± 2.1 kcal/mol, energy change -21.0 ± 0.6 kcal/mol  (loss of ammonia)